Isomers, calculated energies in kcal/mol (gas phase, electronic energies; best shapes found)

CC1(Cl)N=NCC/C1=C\N < C[C@]1(Cl)N2N=CC[C@]21CN < C[C@]1(Cl)N2NCC[C@]21C=N < C=NN1[C@H](N)C(=C)[C@]1(C)Cl < C=C(C=N)C(C)(Cl)/N=N\C < CC1(Cl)[N-]NCC=C1C=[NH2+]
0.0, 10.1 ± 0.7, 16.2 ± 0.7, 18.7 ± 0.7, 27.1 ± 0.7, 36.6 ± 2.1

C=C1C[C@H]2CC[C@H]2O1 < C#CCCCCC=O < C#CC[C@H]1CC[C@H]1O
0.0, 14.1 ± 0.3, 26.0 ± 0.3

S=C1CSC[C@H]1[C@H](Br)CCl < SC1=C(C(Br)CCl)CSC1 < SC1=CSC[C@H]1[C@H](Br)CCl < C=C(S)[C@@H](C=S)[C@H](Br)CCl
0.0, 0.3 ± 0.7, 1.4 ± 0.7, 23.8 ± 0.7

C=C1CCC2(C)CC2=N1 < C=C1N=C2CCC1(C)C2 < C[C@]12C[C@@H]3CC3=N[C@@H]1C2
0.0, 11.0 ± 0.6, 49.5 ± 0.6

CC1(C)CCC(N)CC1 < CC1(C)CCC(CN)C1 < C[C@H]1C[C@H](CN)C[C@H]1C < C=C(C)CC(CC)CN
0.0, 7.2 ± 0.6, 8.6 ± 0.6, 24.0 ± 0.6

O=C(F)C(F)CO < O[C@]1(F)OC[C@H]1F < OC(F)(F)C1CO1
0.0, 16.5 ± 0.5, 16.9 ± 0.5

CC1=CCCC(N(C)C)O1 < CC(=O)[C@H]1CC[C@@H]1N(C)C < C=CC(/C=C(/C)O)N(C)C < C/C(O)=C1/CCC1N(C)C
0.0, 9.3 ± 0.7, 19.7 ± 0.7, 21.6 ± 0.7

CC[Si@@]1(CN)SC=C[C@]1(C)O < C[C@]1(O)C=CSC[Si@@]1(C)CN < C=C[C@](C)(O)[Si@@](C)(C=S)CN < C[C@]1(O)[CH-][C@H]2[NH2+]C[Si@]1(C)CS2
0.0, 16.8 ± 0.8, 38.0 ± 0.8, 63.6 ± 0.8

N=C1C=CCC1(N)F < NC1(F)C=CC=NC1 < NC1(F)C=CCN=C1 < N=C/C=C\C=C(/N)F < NC1(F)C=C[CH-][NH+]=C1 < N[C@]1(F)C=C[C@@H]2N[C@@H]21
0.0, 6.1 ± 0.6, 8.4 ± 0.6, 18.7 ± 0.6, 19.9 ± 0.6, 22.1 ± 0.6

C/C(C=O)=C1/CCSC1 < C=C1CCSC1(C)C=O ≈ C=C(C=O)C1CCSC1 < C=C(C=O)C(=C)CCS < O=CC1=C(CCS)CC1
0.0, 1.7 ± 0.6, 1.7 ± 0.6, 20.0 ± 0.6, 24.4 ± 0.6